Computed reactions and their energies (gas phase, no zero-point energy; products apart; ±3 kJ/mol)

product, reaction energy (kJ/mol)

[BH3-]O/C(CC(F)F)=[O+]\C
BOC(=O)CC(F)F.C	-131
F.[BH3-]OC(/C=C/F)=[O+]\C	83
[BH3-][OH+]/C(=C\C(F)F)OC	132